Isomers, calculated energies in kcal/mol (electronic energies, gas phase; best shapes found; ±0.7 kcal/mol)

CC(=O)NC(=O)CC(=O)O  0.0
C/C(O)=N/C(=O)CC(=O)O  9.4
CC(=O)N1C(=O)CC1(O)O  22.4
C/C(O)=[NH+]/C(=O)/C=C(\[O-])O  31.4